Calculated reactions, lowest barriers found (gas phase, electronic energies; products apart)

CCN[SiH2]OC(=C=O)NC

| product | barrier (kJ/mol) | reaction energy (kJ/mol) |
|---|---|---|
| CCN[Si@@H]1O[C@]1(C=O)NC | 91 ± 3 | -24 ± 3 |
| CCN[SiH]1OC(NC)=[C-][OH+]1 | 275 ± 9 | +67 ± 3 |

---

N=NC[C@@H](F)[C@@H](O)Cl

| product | barrier (kJ/mol) | reaction energy (kJ/mol) |
|---|---|---|
| Cl.N=NCC(F)C=O | 157 ± 2 | +60 ± 2 |
| Cl.N=NC/C(F)=C\O | 231 ± 2 | +85 ± 2 |
| N=NC[C@H](Cl)[C@H](O)F | 233 ± 2 | -21 ± 2 |
| N/N=C\[C@@H](F)[C@@H](O)Cl | 280 ± 2 | -15 ± 2 |
| F.N=NC/C=C(\O)Cl | 289 ± 2 | +53 ± 2 |